Easiest reactions found, calculated (gas phase, no zero-point energy; relative to separate molecules; products apart, ions in contact; closed-shell steps only; from a machine-learned potential)

C/C(=C/O)C1(C)COC1

| product | reaction energy (kcal/mol) | barrier (kcal/mol) |
|---|---|---|
| COC/C(C)=C(\C)C=O | -10.3 ± 0.4 | 53.1 ± 0.4 |
| C=C(C)/C(C)=C\O.C=O | 5.1 ± 0.4 | 65.4 ± 0.4 |
| C.CC(C=O)=C1COC1 | 10.2 ± 0.4 | 67.1 ± 0.4 |
| CC(C=O)C1(C)COC1 | -7.6 ± 0.4 | 67.6 ± 0.4 |

C=CCPC=C.N=C1CNSC1

| product | reaction energy (kcal/mol) | barrier (kcal/mol) |
|---|---|---|
| C=CPCCCNC1=CSNC1 | -16.1 ± 0.8 | 42.6 ± 0.9 |
| C=CCPCC/N=C1/CNSC1 | -20.2 ± 0.9 | 44.5 ± 0.8 |
| C=CCPCCN1CC(=N)CS1 | -21.0 ± 0.8 | 69.5 ± 0.8 |

C=C/C=C(\OC)C(C)CC

| product | reaction energy (kcal/mol) | barrier (kcal/mol) |
|---|---|---|
| CC/C=C\C(=O)C(C)CC | -22.0 ± 0.4 | 54.4 ± 0.4 |
| C=C[C@H](C)C(=O)[C@H](C)CC | -20.6 ± 0.4 | 73.9 ± 2.0 |
| C/C=C\[C@]1(OC)C[C@@H]1CC | 10.9 ± 0.4 | 74.0 ± 0.4 |
| C/C=C/[C@@]1(OC)[C@@H](C)[C@H]1C | 9.3 ± 0.4 | 92.1 ± 0.4 |

CC(F)S.CNC([S-])=C=[OH+]

| product | reaction energy (kcal/mol) | barrier (kcal/mol) |
|---|---|---|
| CNC(=S)[C@H](O)[C@](C)(F)S | -63.2 ± 0.7 | 18.1 ± 0.7 |

O=[N+]([O-])C/N=C(/F)[S-]

| product | reaction energy (kcal/mol) | barrier (kcal/mol) |
|---|---|---|
| FC1=NCS1.O=N[O-] | 26.9 ± 0.6 | 39.2 ± 0.6 |
| [O-]N(O)/C=N/C(F)=S | 10.5 ± 0.6 | 64.3 ± 0.6 |

O/N=C\C1=CCO1

| product | reaction energy (kcal/mol) | barrier (kcal/mol) |
|---|---|---|
| O=N/C=C1\CCO1 | 3.0 ± 0.5 | 31.2 ± 0.5 |
| O=NC=C=CCO | 15.7 ± 0.5 | 48.6 ± 0.5 |

C=C(CF)C(C)(N)Cl

| product | reaction energy (kcal/mol) | barrier (kcal/mol) |
|---|---|---|
| C=C(CF)C(C)=N.Cl | 14.2 ± 0.6 | 21.2 ± 0.6 |
| CC(=N)C(C)(Cl)CF | -4.4 ± 0.6 | 52.0 ± 0.6 |
| C=C(N)C(=C)CF.Cl | 17.2 ± 0.6 | 77.1 ± 0.6 |
| C[C@@]1(CF)N[C@]1(C)Cl | 12.1 ± 0.6 | 79.4 ± 0.6 |

C[C@]1(N)CCO[C@H]1NO

| product | reaction energy (kcal/mol) | barrier (kcal/mol) |
|---|---|---|
| CC(N)(/C=N/O)CCO | 1.6 ± 0.6 | 53.8 ± 0.6 |
| CC1(N)CCOC1=N.O | -36.5 ± 0.6 | 63.0 ± 0.7 |
| CC(=[NH2+])CCOC=N.[OH-] | 58.1 ± 2.1 | 67.9 ± 2.1 |
| C=C[C@](C)(N)[C@@H](O)NO | 8.8 ± 0.6 | 86.2 ± 0.6 |